Calculated reaction energies (gas phase, no zero-point energy; reactants and products apart; closed-shell steps only; from a machine-learned potential)

reaction, reaction energy (kJ/mol)
CBC.CCC1CO1>>CB(C)[C@H](C)[C@@H]1CO1.[H][H],17 ± 2
CBC.CCC1CO1>>CB(C)CCC1CO1.[H][H],15 ± 2
CBC.CCC1CO1>>CCCOCB(C)C,-143 ± 2
CBC.CCC1CO1>>C.CBC1(CC)CO1,-15 ± 2
CBC.CCC1CO1>>CCC(OC)B(C)C,-130 ± 2
CBC.CCC1CO1>>CC/C=[O+]/[BH-](C)CC,-128 ± 2
CC(C)(CN)C(=O)C(N)=O>>C=N.CC(C)=C(O)C(N)=O,127 ± 3
CC(C)(CN)C(=O)C(N)=O>>CC(C)(CN)C(=O)C(=N)O,61 ± 3
CC(C)(CN)C(=O)C(N)=O>>C=C(C)CN.NC(=O)C=O,130 ± 3
C[C@@H](Cl)C1=CC[C@@H]([C@H](C)O)O1>>C=CC1=CC[C@@H]([C@H](C)O)O1.Cl,72 ± 3
C[C@@H](Cl)C1=CC[C@@H]([C@H](C)O)O1>>C[C@@H](Cl)C(=O)/C=C\C[C@H](C)O,7 ± 3
C[C@@H](Cl)C1=CC[C@@H]([C@H](C)O)O1>>C/C(O)=C\CCC(=O)C(C)Cl,-1 ± 3
C[C@@H](Cl)C1=CC[C@@H]([C@H](C)O)O1>>C[C@@H](Cl)[C@]12CC[C@H](O1)[C@]2(C)O,49 ± 3
C[C@@H](Cl)C1=CC[C@@H]([C@H](C)O)O1>>CC(Cl)C1=CCCO1.CC=O,82 ± 3
C/C(C#COC#N)=C/N>>CC(=C=COC#N)C=N,-57 ± 3
C[C@H](CN)[C@@](C)(N)CS>>C/C(=C/S)C(C)CN.N,59 ± 3
C[C@H](CN)[C@@](C)(N)CS>>CC(=N)CS.CCCN,68 ± 3
C[C@H](CN)[C@@](C)(N)CS>>C=N.CCC(C)(N)CS,92 ± 3
C=CC(=C)C.ClCC1CO1>>CC(C)=CC[C@H](Cl)[C@@H]1CO1,-98 ± 3
C=CC(=C)C.ClCC1CO1>>CC(C)=CC[C@H](Cl)[C@H]1CO1,-103 ± 3
C=CC(=C)C.ClCC1CO1>>C/C=C(/C)C[C@H](Cl)[C@H]1CO1,-99 ± 3
C=CC(=C)C.ClCC1CO1>>CC(C)=CC[C@H]1O[C@H]1CCl,-103 ± 3
C=CC(=C)C.ClCC1CO1>>C/C=C(/C)C[C@H]1O[C@@H]1CCl,-106 ± 3
C=CC(=C)C.ClCC1CO1>>CC1=CCOCC(CCl)C1,-172 ± 3
C#N.N#Cc1ccc(C2CO2)cc1>>N#CC1=C[C@H]2N=C[C@@H]1C=C2[C@H]1CO1,95 ± 4
C#N.N#Cc1ccc(C2CO2)cc1>>C1=NC=N[C@H]2C=C([C@H]3CO3)C=CC=12,245 ± 4
C#CCC1CO1.C=CO>>C=C(CC=O)CC1CO1,-187 ± 2
C#CCC1CO1.C=CO>>O=CC/C=C/CC1CO1,-183 ± 2
C#CCC1CO1.C=CO>>C[C@H](O)C=C=C[C@H]1CO1,-107 ± 2
C#CCC1CO1.C=CO>>OCCC=C=CC1CO1,-92 ± 2
C#CCC1CO1.C=CO>>C[C@H](O)C=C=C[C@@H]1CO1,-107 ± 2
C#CCC1CO1.C=CO>>C=CO/C=C/CC1CO1,-116 ± 2
C#CC1(C)CSCO1>>C=C=C(C)CSC=O,-41 ± 2
C#CC1(C)CSCO1>>C=O.CC1=C=CSC1,203 ± 2
C#CC1(C)CSCO1>>C#CC(=C)CSCO,42 ± 2
C#CC1(C)CSCO1>>CC1=C=COCSC1,39 ± 2
C#CC1(C)CSCO1>>C#C/C(C)=C\SCO,26 ± 2
C#CC1(C)CSCO1>>C=C1CC12CSCO2,32 ± 2
CCCCN=C=O>>C=CCC.N#CO,178 ± 2
CCCCN=C=O>>C=CC.C=NC=O,189 ± 2
CCCCN=C=O>>C=CCC.N=C=O,75 ± 2
CCCCN=C=O>>CC1CCN=C1O,-3 ± 2
CCCCN=C=O>>O=C1CCCCN1,-52 ± 2
CCCCN=C=O>>CCCC1N=C1O,178 ± 2
CC(=O)NC1CO1.NN>>CC(=O)NC(CO)NN,-159 ± 3
CC(=O)NC1CO1.NN>>C[C@](O)(NN)N[C@H]1CO1,-11 ± 3
CC(=O)NC1CO1.NN>>C[C@](O)(NN)N[C@@H]1CO1,-6 ± 3
CC(=O)NC1CO1.NN>>CC(=O)NN.NC1CO1,-25 ± 3
CC(=O)NC1CO1.NN>>C.NNC(=O)NC1CO1,-42 ± 3
Cl/C=C1/CC=C1Br>>C=CC(Br)=C=CCl,26 ± 2
Cl/C=C1/CC=C1Br>>Cl/C=C1/[C@H]2C[C@@]12Br,115 ± 2
Cl/C=C1/CC=C1Br>>Cl[C@H]1[C@@H]2C=C[C@]12Br,90 ± 2
Cl/C=C1/CC=C1Br>>ClCC1=CC=C1Br,139 ± 2
Cl/C=C1/CC=C1Br>>ClC1=CCC=C1Br,-114 ± 2
Cl/C=C1/CC=C1Br>>ClCC12CC1=C2Br,198 ± 2